Calculated start, saddle point and product (gas phase, electronic energies; from a machine-learned potential, ±0.03 eV)

C/C=C1\NCC(=C=S)N1CN → C=N.CCC1=NC(=C=S)CN1

Start (Å)
C -2.8 -0.3 -1.1
C -1.8 0.1 -0.0
C -0.5 -0.4 -0.1
N 0.0 -1.1 -1.2
C 1.4 -1.5 -0.9
C 1.7 -0.5 0.2
C 2.9 -0.1 0.5
S 4.4 0.4 0.8
N 0.5 -0.1 0.8
C 0.5 1.1 1.6
N 0.7 2.3 1.0
H -3.6 0.5 -1.1
H -3.3 -1.2 -0.9
H -2.4 -0.3 -2.1
H -2.1 0.6 0.8
H -0.6 -1.8 -1.6
H 1.4 -2.5 -0.4
H 2.0 -1.5 -1.7
H -0.5 1.1 2.2
H 1.3 1.0 2.4
H -0.0 2.5 0.2
H 1.6 2.4 0.5

Saddle point (Å), 1.68 eV above the start
C -2.6 0.0 -1.1
C -1.6 0.2 0.0
C -0.4 -0.4 0.1
N 0.2 -1.1 -1.0
C 1.4 -1.7 -0.6
C 1.7 -0.9 0.7
C 2.8 -0.8 1.3
S 4.2 -0.7 2.0
N 0.5 -0.2 1.1
C 0.7 1.8 1.2
N -0.1 2.4 0.2
H -3.4 0.7 -1.1
H -3.0 -1.0 -1.1
H -2.0 0.1 -2.1
H -2.1 0.4 1.0
H -0.5 -1.6 -1.6
H 1.3 -2.7 -0.4
H 2.2 -1.5 -1.3
H 0.3 1.8 2.2
H 1.7 1.8 1.1
H -1.0 1.6 0.0
H 0.4 2.4 -0.6

Product (Å), 0.21 eV from the start
C -2.8 -0.6 -0.6
C -1.8 0.2 0.2
C -0.4 -0.4 0.1
N 0.2 -0.7 -1.1
C 1.4 -1.4 -0.7
C 1.6 -1.0 0.7
C 2.7 -1.1 1.4
S 4.0 -1.3 2.3
N 0.4 -0.5 1.2
C 1.0 2.5 0.7
N 0.5 2.9 -0.4
H -3.8 -0.2 -0.5
H -2.8 -1.6 -0.2
H -2.6 -0.6 -1.7
H -2.0 0.3 1.2
H -0.4 -1.1 -1.8
H 1.3 -2.5 -0.9
H 2.3 -1.1 -1.4
H 0.3 2.6 1.6
H 2.0 2.2 0.9
H -1.7 1.2 -0.3
H 1.2 2.8 -1.1

Bond lengths, start to saddle to product (Å; atoms in order): N9–C10 1.46, 2.06, 3.08; N11–H21 1.01, 1.25, 2.71; C2–H21 2.99, 1.45, 1.09